Calculated start, saddle point and product (gas phase, no zero-point energy; from a machine-learned potential, ±3 kJ/mol)

C[C@]1(O)[C@H]2N=C[C@]21N → CC1(O)C=NC=C1N (ring opening)

Reactant (Å):
C 0.687 1.498 0.542
C 0.550 0.300 -0.359
O 1.751 -0.096 -0.951
C -0.710 0.247 -1.163
N -0.694 -0.949 -2.064
C -0.585 -1.729 -1.044
C -0.525 -0.697 0.048
N -1.039 -0.840 1.362
H 1.278 1.255 1.427
H -0.285 1.869 0.867
H 1.197 2.291 0.000
H 2.305 -0.485 -0.271
H -1.365 1.088 -1.332
H -0.456 -2.806 -1.062
H -2.048 -0.875 1.379
H -0.732 -0.103 1.979

Transition state (Å), 65 kJ/mol above it:
C 0.467 1.592 0.480
C 0.463 0.363 -0.405
O 1.799 0.062 -0.829
C -0.449 0.434 -1.581
N -0.761 -0.903 -2.084
C -0.762 -1.599 -0.995
C -0.272 -0.825 0.148
N -0.621 -1.034 1.455
H 1.064 1.413 1.376
H -0.541 1.879 0.778
H 0.930 2.415 -0.058
H 2.174 -0.550 -0.190
H -1.295 1.112 -1.549
H -1.036 -2.649 -0.969
H -1.549 -1.373 1.652
H -0.282 -0.370 2.129

Product (Å), at -198 kJ/mol:
C -0.019 1.641 0.429
C 0.341 0.401 -0.376
O 1.754 0.305 -0.503
C -0.345 0.411 -1.726
N -1.172 -0.554 -1.898
C -1.119 -1.360 -0.712
C -0.260 -0.863 0.189
N 0.247 -1.385 1.375
H 0.400 1.570 1.433
H -1.101 1.759 0.499
H 0.407 2.521 -0.050
H 2.034 -0.456 0.015
H -0.194 1.183 -2.469
H -1.720 -2.253 -0.654
H -0.208 -2.234 1.674
H 0.286 -0.718 2.132

Bond lengths, start to saddle to product (Å; atoms in order): C4–C7 1.55, 2.15, 2.30


C=C1CNC(N)(CO)C1 → C=C(C)CNC(=N)CO

Reactant (Å):
C -1.032 0.765 2.528
C -0.886 0.404 1.256
C -1.654 -0.694 0.551
N -1.027 -0.762 -0.778
C 0.335 -0.256 -0.658
N 1.240 -1.270 -0.119
C 0.839 0.129 -2.037
O 2.174 0.616 -2.006
C 0.121 0.944 0.277
H -0.419 1.541 2.963
H -1.775 0.301 3.164
H -1.570 -1.629 1.112
H -2.713 -0.453 0.458
H -1.005 -1.710 -1.128
H 2.197 -0.965 -0.256
H 1.100 -1.381 0.878
H 0.153 0.855 -2.476
H 0.856 -0.759 -2.668
H 2.159 1.516 -1.677
H -0.320 1.768 -0.290
H 1.038 1.286 0.753

Transition state (Å), 226 kJ/mol above it:
C -0.141 -0.035 2.168
C -0.662 0.660 1.067
C -1.719 -0.057 0.261
N -1.009 -1.194 -0.406
C 0.291 -0.847 -0.742
N 1.226 -1.301 0.069
C 0.591 -0.166 -2.039
O 1.713 0.674 -1.940
C -0.036 1.688 0.397
H 0.581 0.456 2.808
H -0.752 -0.796 2.640
H -2.514 -0.490 0.866
H -2.159 0.594 -0.492
H -0.966 -1.962 0.251
H 2.163 -1.007 -0.182
H 0.901 -1.062 1.100
H -0.309 0.352 -2.374
H 0.833 -0.925 -2.788
H 1.489 1.294 -1.229
H -0.543 2.195 -0.413
H 0.835 2.173 0.826

Product (Å), at 12 kJ/mol:
C -0.415 0.175 2.233
C -0.916 0.754 0.944
C -1.455 -0.233 -0.063
N -0.571 -1.361 -0.329
C 0.714 -1.178 -0.805
N 1.650 -1.942 -0.403
C 0.872 -0.101 -1.862
O 2.205 0.028 -2.304
C -0.901 2.062 0.683
H -0.124 0.958 2.929
H -1.186 -0.437 2.707
H -2.389 -0.657 0.310
H -1.696 0.277 -0.996
H -0.576 -2.072 0.388
H 2.490 -1.751 -0.943
H 0.446 -0.471 2.057
H 0.489 0.848 -1.485
H 0.278 -0.379 -2.732
H 2.700 0.495 -1.628
H -1.260 2.450 -0.262
H -0.540 2.778 1.409

Bond lengths, start to saddle to product (Å; atoms in order): C5–C9 1.54, 2.80, 3.91; N6–H16 1.01, 1.11, 3.11; C1–H16 3.45, 1.81, 1.09


CPC(O)C(C)(C)Br → Br.C=C(C)C(O)PC (loss of hydrogen bromide)

Reactant (Å):
C -1.769 -1.811 0.232
P -0.040 -1.770 -0.395
C 0.722 -0.396 0.626
O 0.146 -0.393 1.913
C 0.638 0.966 -0.072
C -0.781 1.459 -0.267
C 1.435 0.994 -1.361
Br 1.536 2.255 1.167
H -1.818 -1.639 1.303
H -2.375 -1.071 -0.285
H -2.176 -2.795 -0.001
H 0.466 -2.784 0.445
H 1.785 -0.660 0.679
H 0.574 0.312 2.412
H -1.349 1.399 0.658
H -1.267 0.835 -1.021
H -0.783 2.487 -0.625
H 1.466 2.003 -1.765
H 0.960 0.336 -2.090
H 2.457 0.652 -1.199

Transition state (Å), 168 kJ/mol above it:
C -1.603 -2.088 0.442
P 0.089 -2.009 -0.264
C 0.694 -0.373 0.479
O 0.177 -0.155 1.751
C 0.337 0.660 -0.515
C -0.992 1.296 -0.471
C 1.307 1.086 -1.439
Br 1.766 2.621 1.356
H -1.617 -1.807 1.491
H -2.275 -1.443 -0.121
H -1.955 -3.113 0.326
H 0.741 -2.761 0.734
H 1.784 -0.482 0.481
H 0.583 0.690 2.043
H -1.403 1.296 0.533
H -1.640 0.695 -1.122
H -0.953 2.302 -0.880
H 1.652 1.858 -0.584
H 0.971 1.660 -2.294
H 2.168 0.445 -1.590

Product (Å), at 85 kJ/mol:
C -1.701 -2.091 0.470
P -0.029 -2.117 -0.300
C 0.690 -0.489 0.268
O 0.280 -0.217 1.602
C 0.355 0.639 -0.677
C -1.059 1.134 -0.689
C 1.300 1.155 -1.472
Br 2.136 2.841 1.721
H -1.686 -1.638 1.457
H -2.400 -1.557 -0.169
H -2.043 -3.122 0.548
H 0.607 -2.859 0.720
H 1.774 -0.656 0.228
H 0.776 0.545 1.920
H -1.417 1.303 0.326
H -1.716 0.392 -1.144
H -1.144 2.057 -1.258
H 1.722 2.346 0.444
H 1.070 1.942 -2.179
H 2.313 0.773 -1.460

Bond lengths, start to saddle to product (Å; atoms in order): C5–Br8 2.00, 3.06, 3.71; C7–H18 1.09, 1.20, 2.30; Br8–H18 2.94, 2.09, 1.43